Loss of water: 15 computed examples (electronic energies, gas phase; products apart; closed-shell steps only; ±0.6 kcal/mol)

(barrier, reaction energy; kcal/mol)
- CCN(O)C1CO1 → C/C=N\C1CO1.O: 62.0, -22.5
- NCC[C@@]1(CO)C[C@H]1O → NCCC1(CO)C=C1.O: 88.7, 39.1
- C=C(O)/N=C(\N)CC → C=C=NC(=N)CC.O: 41.3, 30.7
- N[C@@H](CCl)[C@@H](O)CO → NC(/C=C/O)CCl.O: 75.6, 13.9
- C=C(O)C1(C)CN1 → C#CC1(C)CN1.O: 84.3, 33.8
- CNC(C)(C)C(C)O → C=CC(C)(C)NC.O: 71.5, 14.8
- C[C@@H]1OCC[C@@]1(O)C=S → CC1OCC=C1C=S.O: 69.6, 11.2
- NC1=CC(O)N=NC1 → Nc1ccnnc1.O: 43.0, -19.0
- C=C(CC(CC)C(=C)O)OC → C=C=C(CC)CC(=C)OC.O: 93.8, 29.0
- CSN/C(=C\CO)OC(N)O → C=C/C(=N/SC)OC(N)O.O: 35.5, 0.8
- CCOC(N)(O)O → CCOC(=N)O.O: 47.6, 7.5
- CC(O)CCN(C)S → C/C=C/CN(C)S.O: 72.2, 13.2
- C[C@@H]1[C@H](N)[C@@]1(O)N(C)CO → CC([C]N(C)CO)C=N.O: 75.8, 39.5
- C/C=C/OC(O)(CC)NC → C/C=C/O/C(CC)=N\C.O: 55.6, 11.8
- CCN(O)C1CO1 → C/C=N/C1CO1.O: 61.3, -26.5